Computed reactions, easiest found (electronic energies, gas phase; reactants and products apart; ±0.8 kcal/mol)

**C=[N+](C)[O-].O=C(O)C/C=C/CCl**

| product | barrier (kcal/mol) | reaction energy (kcal/mol) | kind |
|---|---|---|---|
| CN1C[C@@H](CCl)[C@H](CC(=O)O)O1 | 13 | -34 | [3+2] cycloaddition |
| CN1C[C@@H](CC(=O)O)[C@H](CCl)O1 | 13 | -34 | [3+2] cycloaddition |
| C=[NH+][O-].COC(=O)C/C=C/CCl | 84 | 10 |  |